Calculated start, saddle point and product (gas phase, no zero-point energy; ±0.7 kcal/mol)

N#CCC(=O)OC(=O)CC(=O)O → N#CC=C=O.O=C(O)CC(=O)O

Start (Å)
C 1.96 0.64 -0.42
C 1.14 -0.37 0.32
O 1.13 -0.54 1.50
O 0.38 -1.09 -0.56
C -0.76 -1.76 -0.12
O -1.01 -2.83 -0.58
C -1.62 -0.97 0.84
C 1.07 1.81 -0.77
O -0.10 1.89 -0.51
O 1.76 2.77 -1.41
C -2.98 -1.51 0.90
N -4.06 -1.91 0.97
H 2.78 0.99 0.22
H 2.37 0.22 -1.33
H -1.64 0.07 0.51
H -1.16 -0.99 1.82
H 1.14 3.48 -1.60

Saddle point (Å), 34.7 kcal/mol above the start
C 1.82 0.67 -0.43
C 0.65 -0.16 0.01
O 0.37 -0.19 1.24
O -0.00 -0.78 -0.89
C -1.10 -1.92 -0.34
O -0.85 -2.98 -0.76
C -1.88 -1.24 0.61
C 1.34 2.08 -0.67
O 0.20 2.45 -0.57
O 2.36 2.87 -1.02
C -2.87 -2.02 1.29
N -3.65 -2.63 1.89
H 2.58 0.67 0.33
H 2.23 0.27 -1.36
H -2.18 -0.23 0.33
H -0.63 -0.73 1.29
H 2.00 3.76 -1.17

Product (Å), 18.0 kcal/mol from the start
C 1.96 0.89 -0.48
C 0.85 -0.08 -0.19
O 0.63 -0.20 1.12
O 0.22 -0.67 -1.04
C -1.56 -2.67 -0.25
O -0.94 -3.52 -0.71
C -2.29 -1.70 0.30
C 1.42 2.30 -0.49
O 0.27 2.60 -0.36
O 2.41 3.19 -0.68
C -3.29 -2.04 1.26
N -4.10 -2.29 2.04
H 2.75 0.82 0.27
H 2.38 0.67 -1.46
H -2.18 -0.70 -0.08
H -0.13 -0.79 1.24
H 2.00 4.06 -0.69

Bond lengths, start to saddle to product (Å; atoms in order): O4–C5 1.40, 1.67, 2.79; C7–H16 1.09, 1.51, 2.53; O3–H16 2.36, 1.14, 0.97


CCC1NCCC1=O → CCC1[NH2+]CC=C1[O-] (hydrogen shift)

Start (Å)
C -2.42 -0.31 -0.69
C -1.37 0.14 0.32
C -0.10 0.66 -0.35
N 0.71 -0.34 -1.05
C 1.61 -0.95 -0.06
C 2.08 0.26 0.73
C 0.86 1.17 0.72
O 0.66 2.11 1.44
H -2.06 -1.13 -1.31
H -2.70 0.51 -1.35
H -3.32 -0.67 -0.18
H -1.12 -0.69 0.99
H -1.77 0.94 0.95
H -0.36 1.48 -1.02
H 0.14 -1.02 -1.53
H 2.41 -1.47 -0.56
H 1.10 -1.65 0.61
H 2.88 0.78 0.20
H 2.40 0.06 1.75

Saddle point (Å), 58.9 kcal/mol above the start
C -2.32 -0.32 -0.77
C -1.35 0.10 0.33
C -0.06 0.70 -0.20
N 0.84 -0.25 -0.91
C 1.53 -1.01 0.18
C 2.03 0.26 0.84
C 0.91 1.14 0.93
O 0.67 2.11 1.64
H -1.91 -1.12 -1.38
H -2.55 0.52 -1.42
H -3.25 -0.68 -0.34
H -1.13 -0.74 0.99
H -1.80 0.88 0.96
H -0.27 1.54 -0.86
H 0.44 -0.76 -1.69
H 2.32 -1.62 -0.27
H 0.84 -1.64 0.73
H 1.85 0.47 -0.72
H 2.82 0.27 1.57

Product (Å), 38.0 kcal/mol from the start
C -2.31 -0.18 -0.79
C -1.32 0.15 0.33
C -0.00 0.73 -0.15
N 0.82 -0.31 -0.88
C 1.67 -0.98 0.18
C 1.91 0.14 1.13
C 0.92 1.11 1.03
O 0.65 2.15 1.66
H -1.95 -0.96 -1.45
H -2.51 0.71 -1.39
H -3.25 -0.52 -0.37
H -1.12 -0.73 0.95
H -1.73 0.91 0.99
H -0.16 1.57 -0.82
H 0.25 -0.97 -1.40
H 2.56 -1.40 -0.31
H 1.07 -1.83 0.55
H 1.45 0.17 -1.51
H 2.66 0.10 1.89

Bond lengths, start to saddle to product (Å; atoms in order): C6–H18 1.09, 1.58, 2.68; N4–H18 2.75, 1.26, 1.02


O=C(CCl)OC(=O)CCF → O=C(O)CCF.O=C=CCl

Start (Å)
C 1.09 -1.08 -0.95
C -0.15 -0.46 -0.36
O -0.95 0.20 -0.96
O -0.28 -0.78 0.96
C -1.45 -0.28 1.59
O -2.33 -1.01 1.85
C -1.29 1.18 1.92
C 1.68 -0.20 -2.02
F 2.17 0.96 -1.42
Cl -2.68 1.81 2.79
H 0.80 -2.04 -1.39
H 1.82 -1.28 -0.17
H -0.40 1.29 2.53
H -1.16 1.73 1.00
H 2.51 -0.69 -2.53
H 0.92 0.10 -2.74

Saddle point (Å), 38.8 kcal/mol above the start
C 1.15 -0.99 -0.89
C 0.13 -0.31 -0.02
O -0.52 0.67 -0.49
O -0.05 -0.78 1.14
C -1.61 -0.35 1.89
O -2.27 -1.30 2.00
C -1.54 1.05 1.85
C 1.62 -0.14 -2.05
F 2.37 0.92 -1.56
Cl -2.95 1.85 2.50
H 0.68 -1.90 -1.27
H 1.99 -1.29 -0.26
H -0.60 1.46 2.19
H -1.17 1.02 0.39
H 2.27 -0.73 -2.70
H 0.79 0.26 -2.61

Product (Å), 25.1 kcal/mol from the start
C 1.30 -1.03 -1.04
C 0.36 -0.42 -0.04
O -0.58 0.34 -0.62
O 0.42 -0.60 1.15
C -2.19 -0.23 2.21
O -2.53 -1.33 2.06
C -1.85 1.04 2.33
C 1.75 -0.06 -2.11
F 2.44 0.98 -1.50
Cl -3.09 2.20 2.65
H 0.77 -1.86 -1.53
H 2.14 -1.44 -0.50
H -0.82 1.32 2.40
H -1.14 0.70 0.09
H 2.43 -0.54 -2.81
H 0.91 0.37 -2.64

Changing bonds at start, saddle and product (Å; atoms numbered as listed): O4–C5 1.42, 1.78, 2.84; C7–H14 1.09, 1.51, 2.37; O3–H14 2.49, 1.14, 0.97